[R]CN[O-] (loss of hydroxide): calculated barriers for 25 substituents R (gas phase, electronic energies; products in contact; lowest routes found; ±0.5 kcal/mol)

R = methyl: CCN[O-] → CC=N.[OH-]

| R | barrier (kcal/mol) | reaction energy (kcal/mol) |
|---|---|---|
| trimethylsilyl | 23 | -41 |
| 2-furyl | 24 | -42 |
| vinyl | 25 | -40 |
| phenyl | 25 | -40 |
| 4-chlorophenyl | 25 | -39 |
| dimethylphosphino | 26 | -37 |
| 4-methylphenyl | 26 | -40 |
| isopropenyl | 26 | -36 |
| 4-fluorophenyl | 27 | -40 |
| 4-aminophenyl | 27 | -41 |
| 4-methoxyphenyl | 27 | -40 |
| difluoromethyl | 28 | -36 |
| 2-thienyl | 30 | -35 |
| dimethylamino | 31 | -44 |
| H | 31 | -35 |
| isopropyl | 32 | -35 |
| ethyl | 33 | -36 |
| carboxymethyl | 33 | -36 |
| tert-butyl | 33 | -38 |
| allyl | 33 | -38 |
| methyl | 34 | -37 |
| methoxymethyl | 35 | -37 |
| propargyl | 35 | -37 |
| benzyl | 37 | -37 |
| hydroxymethyl | 39 | -22 |